Calculated barriers (gas phase, no zero-point energy; relative to separate molecules; closed-shell steps only; machine-learned potential)

**N=NC1C2=C1C(N)=C=C2**

| product | barrier (kJ/mol) | kind |
|---|---|---|
| N#N.NC1=C=CC2=CC12 | 43 ± 9 | loss of nitrogen |
| N#N.NC1=C=CC2C=C12 | 54 ± 9 | loss of nitrogen |

---

**C1CPCNN1.N=C1CC=CO1**

| product | barrier (kJ/mol) | kind |
|---|---|---|
| NC1(P2CCNNC2)CC=CO1 | 245 ± 9 | addition |
| C1=COC(NP2CCNNC2)C1 | 302 ± 4 | addition |

---

**NCC(=O)N=C=O**

| product | barrier (kJ/mol) | kind |
|---|---|---|
| O=C1CNC(O)=N1 | 189 ± 2 |  |
| [NH2+]=CC(=O)/N=C/[O-] | 203 ± 2 | [1,4] hydrogen shift |
| O=C1CNC(=O)N1 | 265 ± 2 |  |
| N=C=O.NC=C=O | 278 ± 2 | loss of isocyanic acid |
| N#CO.NC=C=O | 281 ± 2 |  |
| C=N.O=C=NC=O | 285 ± 2 |  |
| O=C1N=C(O)CN1 | 371 ± 2 |  |

---

**C=CC(=C)ON**

| product | barrier (kJ/mol) | kind |
|---|---|---|
| NOC1=CCC1 | 193 ± 2 | ring closure (ring of 4) |
| C=C=CC.N=O | 264 ± 2 |  |

---

**CCC(=S)C(C)(CC)OC**

| product | barrier (kJ/mol) | kind |
|---|---|---|
| C=O.CC/C(C)=C(/S)CC | 183 ± 3 | loss of formaldehyde |
| C/C=C(\C)C(=S)CC.CO | 280 ± 3 | loss of methanol |
| C=C(CC)C(=S)CC.CO | 282 ± 3 | loss of methanol |
| C=C.CCC(C)(C=S)OC | 291 ± 3 | loss of ethylene |
| C=C(CC)OC.CCC=S | 311 ± 9 |  |

---

**CN1CCNSC1(C)O**

| product | barrier (kJ/mol) | kind |
|---|---|---|
| CC(=O)N(C)CCNS | 117 ± 3 |  |
| CNCCNSC(C)=O | 161 ± 3 |  |
| C.CN1CCNSC1=O | 331 ± 3 | loss of methane |
| C=CN(C)C(C)(O)SN | 346 ± 3 |  |

---

**CC(Cl)N(CN)OO**

| product | barrier (kJ/mol) | kind |
|---|---|---|
| C/C(Cl)=[N+](\[O-])CN.O | 94 ± 9 | loss of water |
| C=CN(CN)OO.Cl | 111 ± 2 | loss of hydrogen chloride |
| CC(Cl)[NH+](CN)O[O-] | 171 ± 2 | [1,3] hydrogen shift |
| CC(Cl)/N=C/N.OO | 212 ± 2 |  |

---

**C=CN1CC(=C)C1**

| product | barrier (kJ/mol) | kind |
|---|---|---|
| C=C1CCC=NC1 | 161 ± 2 | [3,3] sigmatropic shift |
| CC1CC2=CN1C2 | 412 ± 9 |  |

---

**C1CC2NN2C1.C[C@H]1N[C@H]1P**

| product | barrier (kJ/mol) | kind |
|---|---|---|
| C[C@H]1N[C@@H](P)N2CCC[C@@H]2N1 | 366 ± 9 |  |

---

**N/C=C/Br**

| product | barrier (kJ/mol) | kind |
|---|---|---|
| N=CCBr | 259 ± 1 | [1,3] hydrogen shift |
| [NH3+]/C=[C-]/Br | 277 ± 1 | [1,3] hydrogen shift |
| BrC1[CH-][NH2+]1 | 301 ± 1 | ring closure (ring of 3) |
| Br.C#CN | 316 ± 2 | loss of hydrogen bromide |

---

**CN1NNC1=S.S=NC1=C2CC21**

| product | barrier (kJ/mol) | kind |
|---|---|---|
| CN1NN=C1SN(S)C1=C2CC21 | 39 ± 9 | addition |

---

**C=C(CN)/C(=C(/C)Cl)C(C)C**

| product | barrier (kJ/mol) | kind |
|---|---|---|
| CC(C)C1=C(CN)CC1(C)Cl | 194 ± 3 | ring closure (ring of 4) |